Computed reactions and their energies (electronic energies, gas phase; relative to separate molecules; ±0.03 eV)

reactant: CC1=C([SiH2]O)[CH2:1][C:2]1=C=O
product: CC(C([SiH2]O)=[CH2:1])=[C:2]=C=O
bonds: broken C1–C2
reaction energy: +0.28 eV

reactant: CC1=C([SiH2:1]O)CC1=[C:2]=O
product: CC1=C([CH:2]=O)C/C1=[SiH:1]/O
bonds: broken Si1–H3; formed C2–H3
reaction energy: +0.69 eV

reactant: O[SiH2]C1=[C:2]([CH3:1])[C:3](=C=[O:4])C1
product: O[SiH2]C(C[C:3]#C[OH:4])=[C:2]=[CH2:1]
bonds: broken C1–H5, C2–C3; formed O4–H5
reaction energy: +1.57 eV

reactant: O=S1N=C([C:2](=O)C2=[N:3]C2)OO1.OC(CCl)[OH:1]
product: O=S1N=C([C:2]([O-])(C2=[NH+:3]C2)[O:1]C(O)CCl)OO1
bonds: broken O1–H4; formed O1–C2, H4–N3
reaction energy: +0.62 eV